Isomers by computed energy, kcal/mol (electronic energies, gas phase; best shapes found; ±0.6 kcal/mol)

C[C@@H]1CSC[C@](C)(Br)C1 < CC1(Br)CSC(C)(C)C1 < C=C(C)CC(C)(Br)CS < C=C(C)CC(CS)CBr
0.0, 3.2, 21.1, 24.0